Calculated reactions and barriers (gas phase, no zero-point energy; products apart; from a machine-learned potential)

reactant: CC#C/[CH:4]=C/[O:3][CH2:2]C=[CH2:1]
product: CC#C[CH:4](C=[O:3])[CH2:1]C=[CH2:2]
bonds: broken C2-O3; formed C1-C4
reaction energy: -56 ± 2 kJ/mol
barrier: 143 ± 2 kJ/mol

reactant: CC#C/C=[CH:4]/[O:3][CH2:2]C=[CH2:1]
product: C([CH3:1])=[CH2:2].CC#CC=[C:4]=[O:3]
bonds: broken C2-O3, C4-H5; formed C1-H5
reaction energy: 28 ± 2 kJ/mol
barrier: 205 ± 2 kJ/mol

* * *

reactant: CC(=O)N/[CH:4]=C\[O:3][CH2:2]C(F)=[CH2:1]
product: CC(=O)N[CH:4](C=[O:3])[CH2:1]C(F)=[CH2:2]
bonds: broken C2-O3; formed C1-C4
reaction energy: -75 ± 3 kJ/mol
barrier: 117 ± 3 kJ/mol

reactant: CC(=O)N/C=[CH:4]\[O:3][CH2:2]C(F)=[CH2:1]
product: CC(=O)NC=[C:4]=[O:3].FC([CH3:1])=[CH2:2]
bonds: broken C2-O3, C4-H5; formed C1-H5
reaction energy: 40 ± 3 kJ/mol
barrier: 230 ± 3 kJ/mol

reactant: C=C(F)CO/C=C\NC([CH3:1])=[O:2]
product: C=C(F)CO/C=C\NC(=[CH2:1])[OH:2]
bonds: broken C1-H3; formed O2-H3
reaction energy: 111 ± 3 kJ/mol
barrier: 286 ± 3 kJ/mol

reactant: C=C(F)CO/[CH:1]=C\[NH:2][C:3](=O)[CH3:4]
product: C=C(F)CO[CH2:1]C=[NH:2].O=[C:3]=[CH2:4]
bonds: broken N2-C3, C4-H5; formed C1-H5
reaction energy: 179 ± 3 kJ/mol
barrier: 360 ± 3 kJ/mol

* * *

reactant: C([O:3][CH2:2]C(Oc1ccccc1)=[CH2:1])=[CH2:4]
product: C(=[O:3])[CH2:4][CH2:1]C(Oc1ccccc1)=[CH2:2]
bonds: broken C2-O3; formed C1-C4
reaction energy: -79 ± 2 kJ/mol
barrier: 150 ± 2 kJ/mol

reactant: C=C(Oc1ccccc1)[CH2:1]OC=[CH2:2]
product: C=C(Oc1ccccc1)[CH-:1]/[O+]=C\[CH3:2]
bonds: broken C1-H3; formed C2-H3
reaction energy: 163 ± 2 kJ/mol
barrier: 239 ± 2 kJ/mol

* * *

reactant: O=C(O)C(=[CH2:1])[CH2:2][O:3]/C=[CH:4]/C(=O)O
product: O=C(O)C([CH2:1][CH:4](C=[O:3])C(=O)O)=[CH2:2]
bonds: broken C2-O3; formed C1-C4
reaction energy: -50 ± 2 kJ/mol
barrier: 147 ± 2 kJ/mol

reactant: C=C(CO/C=[CH:1]/[C:2](=O)[OH:3])C(=O)O
product: C=C(COC=[CH2:1])C(=O)O.O=[C:2]=[O:3]
bonds: broken C1-C2, O3-H4; formed C1-H4
reaction energy: -1 ± 2 kJ/mol
barrier: 275 ± 2 kJ/mol

* * *

reactant: C=CC(=[CH2:1])[CH2:2][O:3]/C=[CH:4]/CC
product: C=CC([CH2:1][CH:4](C=[O:3])CC)=[CH2:2]
bonds: broken C2-O3; formed C1-C4
reaction energy: -71 ± 2 kJ/mol
barrier: 148 ± 2 kJ/mol

* * *

reactant: N#CC/[CH:4]=C/[O:3][CH2:2]C(C(=O)O)=[CH2:1]
product: N#CC[CH:4](C=[O:3])[CH2:1]C(C(=O)O)=[CH2:2]
bonds: broken C2-O3; formed C1-C4
reaction energy: -81 ± 4 kJ/mol
barrier: 141 ± 4 kJ/mol

reactant: C=C(CO/[CH:1]=C/[CH2:2][C:3]#[N:4])C(=O)O
product: C=C(CO[CH:1]1C=[CH:2][CH:3]=[N:4]1)C(=O)O
bonds: broken C2-H5; formed C1-N4, C3-H5
reaction energy: 20 ± 4 kJ/mol
barrier: 324 ± 9 kJ/mol

reactant: C=C(C[O:1]/[CH:2]=[CH:3]/CC#N)C(=O)O
product: C=C(C[OH:1])C(=O)O.N#CC[C:3]#[CH:2]
bonds: broken O1-C2, C3-H4; formed O1-H4
reaction energy: 139 ± 4 kJ/mol
barrier: 348 ± 4 kJ/mol

* * *

reactant: C#CC(=[CH2:1])[CH2:2][O:3]C=[CH2:4]
product: C#CC([CH2:1][CH2:4]C=[O:3])=[CH2:2]
bonds: broken C2-O3; formed C1-C4
reaction energy: -75 ± 1 kJ/mol
barrier: 131 ± 2 kJ/mol

reactant: C#CC(=[CH2:1])[CH2:2]O[CH:3]=[CH2:4]
product: C#CC1=[CH:2]O[CH2:3][CH2:4][CH2:1]1
bonds: broken C2-H5; formed C1-C4, C3-H5
reaction energy: -100 ± 1 kJ/mol
barrier: 298 ± 1 kJ/mol

reactant: C#CC(=C)C[O:1][CH:2]=[CH2:3]
product: C#CC(=C)C[OH:1].[CH:2]#[CH:3]
bonds: broken O1-C2, C3-H4; formed O1-H4
reaction energy: 142 ± 1 kJ/mol
barrier: 348 ± 1 kJ/mol

reactant: C#CC(CO[CH:2]=[CH2:3])=[CH2:1]
product: C#CC1=[CH:1][CH:2]([CH3:3])OC1
bonds: broken C1-H4; formed C1-C2, C3-H4
reaction energy: -79 ± 1 kJ/mol
barrier: 367 ± 1 kJ/mol

* * *

reactant: O=C(O)/[CH:4]=C/[O:3][CH2:2]C(C(F)(F)F)=[CH2:1]
product: O=C(O)[CH:4](C=[O:3])[CH2:1]C(C(F)(F)F)=[CH2:2]
bonds: broken C2-O3; formed C1-C4
reaction energy: -46 ± 4 kJ/mol
barrier: 132 ± 4 kJ/mol

reactant: O=C(O)/[CH:3]=[CH:2]/OCC(C(F)(F)F)=[CH2:1]
product: O=C(O)[CH2:3][CH:2]1OCC(C(F)(F)F)=[CH:1]1
bonds: broken C1-H4; formed C1-C2, C3-H4
reaction energy: -57 ± 4 kJ/mol
barrier: 359 ± 4 kJ/mol

* * *

reactant: C=C(C)C(=[CH2:1])[CH2:2][O:3]C=[CH2:4]
product: C=C(C)C([CH2:1][CH2:4]C=[O:3])=[CH2:2]
bonds: broken C2-O3; formed C1-C4
reaction energy: -73 ± 2 kJ/mol
barrier: 135 ± 2 kJ/mol

reactant: C=COCC(C(C)=[CH2:2])=[CH2:1]
product: C=COCC1=C(C)[CH2:2][CH2:1]1
bonds: formed C1-C2
reaction energy: 31 ± 2 kJ/mol
barrier: 187 ± 2 kJ/mol

reactant: C=C(CO[CH:1]=[CH2:2])[C:3](C)=[CH2:4]
product: C=C1CO[C@@H:1]2[CH2:2][CH2:4][C@:3]12C
bonds: formed C1-C3, C2-C4
reaction energy: -43 ± 2 kJ/mol
barrier: 212 ± 9 kJ/mol

reactant: C=C(CO[CH:1]=C)[C:2](C)=[CH2:3]
product: C=C1CO[C:1](=C)[C:2]1(C)[CH3:3]
bonds: broken C1-H4; formed C1-C2, C3-H4
reaction energy: -75 ± 2 kJ/mol
barrier: 310 ± 9 kJ/mol

reactant: C=C(C)C(=C)C[O:1][CH:2]=[CH2:3]
product: C=C(C)C(=C)C[OH:1].[CH:2]#[CH:3]
bonds: broken O1-C2, C3-H4; formed O1-H4
reaction energy: 143 ± 2 kJ/mol
barrier: 344 ± 2 kJ/mol

* * *

reactant: C#CC/[CH:4]=C/[O:3][CH2:2]C(C#CC)=[CH2:1]
product: C#CC[CH:4](C=[O:3])[CH2:1]C(C#CC)=[CH2:2]
bonds: broken C2-O3; formed C1-C4
reaction energy: -75 ± 2 kJ/mol
barrier: 127 ± 2 kJ/mol

* * *

reactant: CC/[CH:4]=C\[O:3][CH2:2]C=[CH2:1]
product: CC[CH:4](C=[O:3])[CH2:1]C=[CH2:2]
bonds: broken C2-O3; formed C1-C4
reaction energy: -76 ± 1 kJ/mol
barrier: 123 ± 1 kJ/mol

reactant: C=C[CH2:1]O/C=[CH:2]\CC
product: C=C[CH-:1]/[O+]=C\[CH2:2]CC
bonds: broken C1-H3; formed C2-H3
reaction energy: 154 ± 8 kJ/mol
barrier: 243 ± 1 kJ/mol

* * *

reactant: C([O:3][CH2:2]C(Cc1ccccc1)=[CH2:1])=[CH2:4]
product: C(=[O:3])[CH2:4][CH2:1]C(Cc1ccccc1)=[CH2:2]
bonds: broken C2-O3; formed C1-C4
reaction energy: -73 ± 2 kJ/mol
barrier: 134 ± 2 kJ/mol